Calculated relative energies of isomers, kJ/mol (gas phase, electronic energies; best shapes found; ±3 kJ/mol)

C[C@]12NSNN[C@@]1([C@H](O)Br)S2 < CC1(S)NSNN/C1=C(\O)Br < CC1(S)NSN[NH2+]/C1=C(\[O-])Br < CC1([S-])[NH2+]SNN/C1=C(\O)Br
0, 36, 72, 132

---

C/C(=C/O)C(C)CSB(O)S < C[C@@H]1CSC[C@@H]1[C@H](O)B(O)S < C[C@@H]1CS[C@@]1(C)[C@H](O)B(O)S < CC(CS)/C(=C/O)CB(O)S < C=C([C@H](C)CS)[C@H](O)B(O)S
0, 9, 46, 48, 80

---

CBOCCC(N)=O < C[BH2-]/[O+]=C/CC(N)=O < C[BH2-]O/C=C/C(=[NH2+])O < C[BH2-][OH+]C1CC(=O)N1 < C[BH2-]/[O+]=C/CC(=N)O < C[BH2-][OH+]C1CC(=N)O1
0, 193, 223, 242, 246, 305

---

CCOC1(C)OCC=C(N)S1 < CCOC(C)(S)OCC=C=N < CCO[C@]1(C)OC[C@@H]([C]N)S1 < CCOC(C)(S)OCC#CN
0, 109, 121, 159